Retro-[2+2] cycloaddition, calculated (gas phase, no zero-point energy; products apart; closed-shell steps only)

(barrier, reaction energy; eV)
- NC1OC(=CO)O1 → NC=O.O=C=CO: 0.73 ± 0.02, -0.05 ± 0.02
- COC1OC(=O)S1 → COC=O.O=C=S: 0.90 ± 0.02, -0.81 ± 0.02
- FC#C[SiH]1COC1=S → C=[SiH]C#CF.O=C=S: 1.78 ± 0.09, -0.06 ± 0.02
- CNC[C@@]1(C)[C@H](C)CN1C → C/C=C(\C)CNC.C=NC: 2.93 ± 0.09, 0.75 ± 0.03
- N=CC1CCC1 → C=C.C=CC=N: 3.00 ± 0.09, 0.85 ± 0.02
- CC1CC2CO[BH2-][NH+]12 → C=CC.[BH2-]1[NH+]=CCO1: 3.02 ± 0.02, 0.96 ± 0.02